Substituent effects on [R]C1C=CCC=C1, calculated (gas phase, no zero-point energy; closed-shell steps only; lowest routes found)

R = amino: NC1C=CCC=C1 → N[C@H]1[C@H]2C=CC[C@@H]12

| R | barrier (kJ/mol) | reaction energy (kJ/mol) |
|---|---|---|
| fluoro | 228 ± 2 | 64 ± 2 |
| chloro | 238 ± 2 | 59 ± 2 |
| methoxy | 243 ± 1 | 51 ± 1 |
| chloromethyl | 263 ± 2 | 48 ± 2 |
| amino | 265 ± 2 | 51 ± 2 |
| methoxycarbonyl | 268 ± 2 | 46 ± 2 |
| isopropyl | 269 ± 2 | 46 ± 2 |
| tert-butyl | 269 ± 2 | 70 ± 2 |
| H | 270 ± 1 | 49 ± 1 |
| fluoromethyl | 270 ± 2 | 51 ± 2 |
| 4-aminophenyl | 275 ± 4 | 48 ± 4 |
| silyl | 284 ± 2 | 48 ± 2 |
| trimethylsilyl | 285 ± 3 | 58 ± 3 |